Calculated start, saddle point and product (gas phase, electronic energies; ±0.7 kcal/mol)

CSC1C(=O)NC([O-])=C1C → CSC1(C)C=C([O-])NC1=O ([1,2] shift of a group)

18
reactant, positions in Å
O 1.54 -0.64 -2.90
C 0.91 -0.57 -1.82
N 0.87 -1.74 -0.95
C 0.08 -1.57 0.12
O -0.25 -2.41 0.96
C -0.33 -0.10 0.11
C 0.17 0.41 -1.19
C -0.04 1.79 -1.71
H 1.26 -2.63 -1.23
H -1.41 -0.01 0.29
H 0.49 1.89 -2.66
H -1.10 2.02 -1.90
H 0.32 2.57 -1.03
C -0.50 0.09 2.91
S 0.47 0.75 1.53
H -1.54 0.39 2.81
H -0.42 -0.99 2.93
H -0.09 0.51 3.83

18
transition state, 48.0 kcal/mol above the reactant
O 1.88 -0.40 -2.33
C 1.00 -0.55 -1.47
N 0.64 -1.76 -0.92
C -0.43 -1.71 0.01
O -0.85 -2.72 0.59
C -0.77 -0.34 0.10
C 0.15 0.45 -0.83
C -0.30 1.64 -1.61
H 1.14 -2.61 -1.10
H -1.72 0.03 0.46
H 0.54 2.05 -2.18
H -1.09 1.38 -2.31
H -0.67 2.42 -0.93
C 0.10 0.33 2.67
S 0.80 0.75 0.97
H -0.86 0.81 2.82
H 0.01 -0.75 2.78
H 0.84 0.73 3.38

18
product, -2.3 kcal/mol relative to the reactant
O 1.66 -0.56 -1.70
C 0.68 -0.62 -0.97
N 0.08 -1.74 -0.50
C -1.19 -1.47 0.17
O -1.88 -2.44 0.53
C -1.31 -0.09 0.21
C -0.13 0.56 -0.40
C -0.39 1.60 -1.48
H 0.34 -2.67 -0.80
H -2.12 0.44 0.68
H 0.54 1.97 -1.90
H -0.99 1.15 -2.27
H -0.95 2.44 -1.06
C 1.24 0.13 2.01
S 0.98 1.45 0.82
H 0.29 -0.39 2.16
H 1.99 -0.58 1.65
H 1.58 0.57 2.94

Changing bonds at start, saddle and product (Å; atoms numbered as listed): C6–S15 1.85, 2.10, 2.83; C7–S15 2.76, 1.94, 1.88


CO[C@]1(F)CN(C)C[C@@H]1C → COC1=CN(C)CC1C.F (loss of hydrogen fluoride)

24
reactant, positions in Å
C 2.62 0.18 1.49
O 1.24 0.49 1.60
C 0.42 -0.26 0.80
F 0.52 -1.60 1.20
C 0.71 -0.23 -0.71
N -0.61 -0.13 -1.34
C -0.73 -0.88 -2.57
C -1.61 -0.48 -0.33
C -1.04 0.14 0.94
C -1.23 1.64 0.99
H 2.80 -0.87 1.69
H 3.13 0.79 2.23
H 3.00 0.44 0.50
H 1.23 -1.15 -0.99
H 1.33 0.62 -0.98
H -1.72 -0.73 -2.99
H -0.59 -1.96 -2.41
H 0.01 -0.54 -3.29
H -2.58 -0.07 -0.61
H -1.71 -1.57 -0.22
H -1.44 -0.34 1.83
H -2.30 1.88 1.03
H -0.82 2.11 0.10
H -0.75 2.07 1.87

24
transition state, 49.8 kcal/mol above the reactant
C 2.63 0.13 1.41
O 1.24 0.44 1.65
C 0.42 0.18 0.70
F 0.75 -2.15 0.84
C 0.71 -0.16 -0.67
N -0.56 -0.03 -1.36
C -0.63 -0.90 -2.53
C -1.56 -0.40 -0.35
C -1.04 0.27 0.93
C -1.42 1.76 1.00
H 2.68 -0.94 1.21
H 3.14 0.40 2.33
H 3.00 0.72 0.58
H 0.94 -1.28 -0.33
H 1.56 0.32 -1.15
H -1.61 -0.79 -3.00
H -0.48 -1.95 -2.26
H 0.13 -0.60 -3.25
H -2.55 -0.05 -0.64
H -1.58 -1.49 -0.19
H -1.32 -0.26 1.83
H -2.50 1.84 1.13
H -1.15 2.27 0.08
H -0.93 2.24 1.85

24
product, 10.2 kcal/mol relative to the reactant
C 2.63 0.44 1.31
O 1.26 0.47 1.68
C 0.41 0.20 0.66
F 0.92 -2.86 0.38
C 0.65 -0.00 -0.65
N -0.56 -0.06 -1.38
C -0.58 -1.02 -2.47
C -1.60 -0.31 -0.37
C -1.06 0.33 0.91
C -1.45 1.80 1.07
H 2.91 -0.54 0.92
H 3.20 0.65 2.22
H 2.84 1.20 0.56
H 0.79 -1.94 0.27
H 1.59 -0.01 -1.17
H -1.52 -0.93 -3.01
H -0.47 -2.05 -2.12
H 0.23 -0.80 -3.17
H -2.56 0.11 -0.69
H -1.72 -1.39 -0.23
H -1.37 -0.23 1.80
H -2.53 1.89 1.23
H -1.19 2.35 0.16
H -0.94 2.25 1.91

Changing bonds at start, saddle and product (Å; atoms numbered as listed): C3–F4 1.41, 2.36, 3.12; C5–H14 1.10, 1.19, 2.15; F4–H14 2.35, 1.47, 0.93


C=C1CC(C)/C(=N/C)CO1 → C=C=CC(C)/C(CO)=N/C

23
reactant, positions in Å
C 1.38 2.41 1.87
C 0.64 1.63 1.07
C 0.97 1.28 -0.35
C 0.87 -0.23 -0.59
C 1.12 -0.58 -2.04
C -0.47 -0.70 -0.08
N -1.22 -1.42 -0.81
C -2.51 -1.87 -0.28
C -0.77 -0.25 1.34
O -0.57 1.16 1.52
H 2.29 2.85 1.50
H 1.06 2.62 2.88
H 1.96 1.64 -0.60
H 0.25 1.78 -1.01
H 1.63 -0.71 0.04
H 2.11 -0.24 -2.34
H 1.06 -1.66 -2.20
H 0.38 -0.12 -2.69
H -3.14 -1.04 0.02
H -3.02 -2.42 -1.07
H -2.38 -2.54 0.57
H -0.11 -0.80 2.02
H -1.80 -0.43 1.62

23
transition state, 85.3 kcal/mol above the reactant
C 1.50 2.01 2.16
C 0.94 1.61 1.03
C 1.12 1.37 -0.36
C 0.87 -0.08 -0.80
C 0.83 -0.18 -2.32
C -0.39 -0.65 -0.18
N -0.94 -1.68 -0.69
C -2.11 -2.26 -0.06
C -0.91 -0.01 1.10
O -0.61 1.42 1.12
H 2.58 2.06 2.22
H 0.91 2.35 3.00
H 1.98 1.83 -0.81
H -0.49 1.72 0.07
H 1.69 -0.72 -0.45
H 1.76 0.20 -2.74
H 0.69 -1.21 -2.64
H 0.01 0.42 -2.71
H -2.96 -1.57 -0.08
H -2.40 -3.16 -0.61
H -1.93 -2.55 0.98
H -0.44 -0.43 1.98
H -1.99 -0.10 1.19

23
product, 27.9 kcal/mol relative to the reactant
C 2.68 2.21 1.75
C 1.97 1.65 0.80
C 1.27 1.08 -0.14
C 0.92 -0.40 -0.17
C 1.52 -1.06 -1.40
C -0.59 -0.55 -0.08
N -1.20 -1.13 -1.03
C -2.65 -1.28 -0.98
C -1.25 0.04 1.15
O -2.01 1.20 0.85
H 3.76 2.27 1.68
H 2.20 2.63 2.62
H 0.90 1.68 -0.96
H -2.68 0.96 0.21
H 1.34 -0.85 0.73
H 2.60 -0.98 -1.37
H 1.23 -2.11 -1.45
H 1.15 -0.59 -2.31
H -3.10 -1.14 0.00
H -3.09 -0.57 -1.68
H -2.90 -2.28 -1.34
H -0.49 0.36 1.86
H -1.86 -0.72 1.64

Changing bonds at start, saddle and product (Å; atoms numbered as listed): C2–O10 1.38, 1.57, 4.00; C3–H14 1.09, 1.70, 3.96; O10–H14 2.73, 1.10, 0.96